Calculated reactions, lowest barriers found (electronic energies, gas phase; relative to the pair in contact; products in contact; ±0.017 eV)

reactant: CC(C)c1ccco1.C[O-]
product: CC(C)c1cc[c-]o1.CO
reaction energy: 0.05 eV
barrier: 0.14 eV

reactant: CC(C)c1ccco1.C[O-]
product: CC(C)c1[c-]cco1.CO
reaction energy: 0.14 eV
barrier: 0.19 eV

reactant: CC(C)c1ccco1.C[O-]
product: CC(C)c1c[c-]co1.CO
reaction energy: 0.21 eV
barrier: 0.24 eV

reactant: C[O-].c1ccc(-c2ccco2)cc1
product: CO.[c-]1ccoc1-c1ccccc1
reaction energy: 0.21 eV
barrier: 0.26 eV

reactant: C[O-].c1ccc(-c2ccco2)cc1
product: COC1(c2ccccc2)C=C[CH-]O1
reaction energy: 0.93 eV
barrier: 0.99 eV

reactant: COCc1ccco1.C[O-]
product: CO.COCc1cc[c-]o1
reaction energy: 0.03 eV
barrier: 0.11 eV

reactant: COCc1ccco1.C[O-]
product: CO.CO[CH-]c1ccco1
reaction energy: 0.23 eV
barrier: 0.41 eV

reactant: CC(=O)Oc1ccco1.C[O-]
product: CC(=O)Oc1cc[c-]o1.CO
reaction energy: 0.00 eV
barrier: 0.09 eV

reactant: CC(=O)Oc1ccco1.C[O-]
product: CC(=O)Oc1c[c-]co1.CO
reaction energy: 0.20 eV
barrier: 0.25 eV